Retro-[4+2] cycloaddition, calculated (gas phase, no zero-point energy; products apart; closed-shell steps only; machine-learned potential, ±0.03 eV)

barrier, reaction energy in eV
ClC1=C=NC2(CC2)CO1 → C=C1CC1.N#CC(=O)Cl: 0.97, -1.09
CC1=CCO[SiH](C)C1 → C=CC(=C)C.C[SiH]=O: 1.90, 2.09
C=NC1COC=C=C1O → C#C/C(O)=C/N=C.C=O: 1.42, 0.23
COC1=NC(OC)CNC1 → C=C(/N=C/OC)OC.C=N: 2.90, 1.50
CN1BCC=CC1 → B=NC.C=CC=C: 2.84, 1.99
COC1=C=C(C)CC(O)C1 → C=C(C)C#COC.C=CO: 2.32, 1.34